Isomers by computed energy, kcal/mol (electronic energies, gas phase; best shapes found)

N=C/C=C(/S)CCO < NC=C=C(S)CCO < [NH3+]C=C=C([S-])CCO
0, 18 ± 1, 42 ± 1

N[C@H]1OSC[C@@H](O)N1S < N[C@@H](O)N(S)[C@H](O)C=S < NC(NS)OSCC=O < N=COSCC(O)NS
0, 2 ± 1, 7 ± 1, 10 ± 1

CO[C@@H]1CO[C@@H](C)C1 < C=CCC(O)COC < COC[C@H]1C[C@H](C)O1
0, 11 ± 1, 17 ± 1

C=CC1CN=CC1=O < C/C=C/CN=C=C=O < C=C/C=C(/O)[C]N=C < C=CC1CN=C=C1O
0, 46 ± 2, 50 ± 2, 73 ± 2

C=C(C)CC(=O)NCCC < C=C(C)/C=C(/O)NCCC < C=C(C)/C=C(\[O-])[NH2+]CCC
0, 24 ± 1, 38 ± 1

C[C@H](Cl)C[C@@](C)(Br)N=O ≈ CC(Cl)/C=C(/Br)CNO < C[C@H](Cl)C[C@]1(Br)CN1O
0, 0, 9 ± 1

COP1NBCC1C < COP1CBNC1C < CC1OCBNP1C < COC(C)P12=[NH+][BH-]1C2 < C=BNPC(C)OC < C=[BH-]/[NH+]=P\C(C)OC
0, 11 ± 1, 19 ± 1, 38 ± 1, 64 ± 1, 76 ± 2

N=C(CN=O)C(=S)S < ON1CC12NSC2=S < O=NCC1=C(S)SN1 < O=[NH+]CC1=C([S-])SN1
0, 19 ± 1, 21 ± 1, 33 ± 2

C/C(F)=N/C(N)=O < NC1=NCC(F)O1 < NC1=NC(F)CO1 < C=C(F)/N=C(/N)O < NC(=O)N1CC1F < N/C(O)=N/C=C/F < N=C(O)N1CC1F < N=C([O-])[NH+]1CC1F
0, 8 ± 1, 10 ± 1, 17 ± 1, 24 ± 1, 26 ± 1, 40 ± 1, 55 ± 1

O=CC1CN=C(F)SC1 < F[C@]12N=C[C@H](CO1)CS2 < FC1=NCC(C=S)CO1 < [C-]#[N+]C1(F)OCCCS1
0, 4 ± 1, 10 ± 1, 24 ± 1